[1,3] hydrogen shift: 15 computed examples (electronic energies, gas phase; closed-shell steps only)

barrier, reaction energy in kJ/mol
O=CC1CC(=O)NC1=O | O=CC1=C(O)NC(=O)C1 | 294 ± 3 | +30 ± 3
B/C=C(\O)C(C)C | BCC(=O)C(C)C | 187 ± 2 | +7 ± 2
O=C1CC(CCO)C(=O)N1 | O=C1NC(O)=CC1CCO | 334 ± 3 | +100 ± 3
NC1=C(F)CC[SiH2]C1 | [NH3+]C1=C(F)CC[SiH2][CH-]1 | 298 ± 2 | +244 ± 2
O=C1CC([SiH3])C(=O)N1 | O=C1CC([SiH3])=C(O)N1 | 304 ± 2 | +78 ± 2
CC(S)C(=O)CS | CC(S)/C(O)=C\S | 275 ± 2 | +43 ± 2
O=C1CC(Cl)C(=O)N1 | O=C1CC(Cl)=C(O)N1 | 335 ± 2 | +89 ± 2
CC(=O)NC1CC(=O)NC1=O | CC(=O)NC1CC(=O)N=C1O | 238 ± 3 | +78 ± 3
NC(=O)C(N)(CO)CBr | NC(=O)C([NH3+])([CH-]Br)CO | 288 ± 3 | +238 ± 3
CCC(=O)N(C)CC | C/C=C(\O)N(C)CC | 282 ± 2 | +105 ± 2
CCC1CC(=O)NC1=O | CCC1C=C(O)NC1=O | 331 ± 3 | +104 ± 3
S=C=C1NC[C@@H]2S[C@H]12 | S=CC1=NC[C@@H]2S[C@H]12 | 235 ± 9 | -56 ± 2
O=C1CCC(=O)C1=O | O=C1CC=C(O)C1=O | 301 ± 1 | -29 ± 1
C=C1CC(=S)OCN1 | CC1=NCOC(=S)C1 | 274 ± 2 | -28 ± 2
O=C1CC(Cc2ccccc2)C(=O)N1 | O=C1CC(Cc2ccccc2)C(O)=N1 | 236 ± 4 | +72 ± 4